Calculated reaction energies (gas phase, no zero-point energy; reactants and products apart; closed-shell steps only; ±0.6 kcal/mol)

**NC(=O)/C=C/C=O.O=CO**

| product | reaction energy (kcal/mol) | kind |
|---|---|---|
| NC(O)(/C=C/C=O)OC=O | 5 | addition |
| NC(=O)C(CC=O)OC=O | -14 | addition |
| N=C(/C=C/C=O)OC(O)O | 9 | addition |
| O=C/C=C/C(=O)NC(O)O | 1 | addition |
| NC(=O)CC(C=O)OC=O | -13 | addition |

---

**NCC(=O)O.S**

| product | reaction energy (kcal/mol) | kind |
|---|---|---|
| NCC(O)(O)S | 5 | addition |
| C=N.O=CO.S | 28 | loss of formic acid |

---

**SC#COC[BH2-][S+]1N=CCN1**

| product | reaction energy (kcal/mol) | kind |
|---|---|---|
| S=C=C1OC[BH2-][S+]2NCCN12 | -19 |  |

---

**C=CC(CC)C[SiH2]C**

| product | reaction energy (kcal/mol) | kind |
|---|---|---|
| CC[C@H]1CC[Si@H](C)C1 | -24 |  |
| C/C=C/C[SiH2]C.C=C | 23 | loss of ethylene |
| CC[C@H]1CC[Si@@H](C)C1 | -24 |  |
| C/C=C/CC.C=[SiH]C | 40 |  |
| CC[C@H]1C[C@@H]1C[SiH2]C | 4 |  |